Calculated reaction energies (gas phase, no zero-point energy; relative to the pair in contact; ±0.8 kcal/mol)

reaction, reaction energy (kcal/mol)
C#CC/C=C/C=C.O=P([O-])(O)O>>C=C/C=C/C/C=C/OP(=O)([O-])O  -21